Isomers by computed energy, kJ/mol (gas phase, electronic energies; best shapes found)

FC(F)c1cccs1  0
FC(F)=C1C=CCS1  92 ± 2
F/C=C1\SC=CC1F  110 ± 2
FC(F)=C/C=C\C=S  145 ± 2
FC(F)C=C=CC=S  194 ± 2
C=C=CC(=S)C(F)F  197 ± 2
FC(F)C1=[SH]#CC=C1  347 ± 2

CCC(F)(SSC)C1=C(N)C1  0
C=C([C]N)C(F)(CC)SSC  15 ± 3
CC[C@@](F)(SSC)[C@@]12C[C@@H]1N2  38 ± 3

COc1ccc(C2=CC/C(=C\C=O)S2)cc1  0
COc1ccc(-c2ccc(C3CO3)s2)cc1  42 ± 5
COc1ccc(-c2ccc(C3[CH-][OH+]3)s2)cc1  312 ± 5

CC/N=C(\C)C(C)SC  0
CCN/C(C)=C(\C)SC  10 ± 3
[CH2-]/C([SH+]C)=C(/C)NCC  337 ± 3

C/C(=N/C=O)C(F)CF  0
CC(/N=C/O)=C(\F)CF  13 ± 3
CC(=N)C(F)(C=O)CF  14 ± 3
CC1=N[C@@H](O)[C@@]1(F)CF  53 ± 3

Cc1c[pH]ccc1=N  0
C#C/C(N)=C(\C)C=P  169 ± 2
CC1=CPC=C=C1N  171 ± 2